Computed activation energies (electronic energies, gas phase; machine-learned potential)

Reactant: CC1=NNOC1(C)F
Product: CC#[N+][NH-].CC(=O)F
Barrier: 25.5 ± 0.6 kcal/mol

Reactant: CC1=NNOC1(C)F
Product: CC(=[N+]=[N-])C(C)(O)F
Barrier: 33.5 ± 0.6 kcal/mol

Reactant: CC1=NNOC1(C)F
Product: CC(=O)C(C)(F)N=N
Barrier: 34.6 ± 0.6 kcal/mol

Reactant: CC1=NNOC1(C)F
Product: C=C1ONN=C1C.F
Barrier: 44.6 ± 0.6 kcal/mol

Reactant: CC1=NNOC1(C)F
Product: C[C-]1[NH+]=NOC1(C)F
Barrier: 57.6 ± 0.6 kcal/mol

Reactant: CC1=NNOC1(C)F
Product: C=C1NNOC1(C)F
Barrier: 81.0 ± 0.6 kcal/mol


Reactant: N#CC1=C[C@H]2CC[C@@]12N
Product: N#CC1=C(N)CCC=C1
Barrier: 25.6 ± 0.7 kcal/mol

Reactant: N#CC1=C[C@H]2CC[C@@]12N
Product: N#C/C=C/C1CCC1=N
Barrier: 49.7 ± 0.7 kcal/mol

Reactant: N#CC1=C[C@H]2CC[C@@]12N
Product: N=C=C=CC1CCC1=N
Barrier: 59.2 ± 0.6 kcal/mol

Reactant: N#CC1=C[C@H]2CC[C@@]12N
Product: C=C.N#CC1=C(N)C=C1
Barrier: 61.0 ± 0.7 kcal/mol

Reactant: N#CC1=C[C@H]2CC[C@@]12N
Product: CCC1C=C(C#N)C1=N
Barrier: 88.1 ± 0.6 kcal/mol


Reactant: NCCCC(N)O
Product: N.NCCCC=O
Barrier: 42.5 ± 0.5 kcal/mol

Reactant: NCCCC(N)O
Product: N=CCCCN.O
Barrier: 54.3 ± 0.5 kcal/mol

Reactant: NCCCC(N)O
Product: N.NCC/C=C\O
Barrier: 75.0 ± 0.5 kcal/mol

Reactant: NCCCC(N)O
Product: CCCN.NC=O
Barrier: 81.0 ± 0.5 kcal/mol

Reactant: NCCCC(N)O
Product: CCCN.N=CO
Barrier: 88.9 ± 2.1 kcal/mol

Reactant: NCCCC(N)O
Product: C[C@H](N)C[C@H](N)O
Barrier: 114.0 ± 0.5 kcal/mol


Reactant: CC1(C)CONC1(C)Cl
Product: CC1=NOCC1(C)C.Cl
Barrier: 19.6 ± 0.6 kcal/mol

Reactant: CC1(C)CONC1(C)Cl
Product: C=O.CC1(C)NC1(C)Cl
Barrier: 67.2 ± 2.1 kcal/mol

Reactant: CC1(C)CONC1(C)Cl
Product: C=C(NCl)C(C)(C)CO
Barrier: 80.1 ± 0.6 kcal/mol